Isomers by computed energy, kcal/mol (electronic energies, gas phase; best shapes found; machine-learned potential)

C=C(C#N)C(=N)N  0.0
CC1(C#N)N=C1N  22.1 ± 0.5
CC1(C#N)NC1=N  30.1 ± 0.5
CC(=C=N)N=C=N  31.5 ± 0.5

FCCC1=NCOCC1  0.0
FC/C=C1\CCOCN1  7.9 ± 0.6
C=C/C(CCF)=N\CO  14.9 ± 0.6

CCC1(N=O)CCNS1  0.0
C=NSC(C)(CC)N=O  15.1 ± 0.6
CC/C(CC[NH+]=S)=N/[O-]  26.1 ± 2.1

C=C(C=O)C(=O)O  0.0
C=C1C(=O)OC1O  17.3 ± 0.3
O=CC1=C(O)OC1  33.8 ± 0.3
O=CC1=CC1(O)O  61.5 ± 0.3

N=C(Cl)C(=O)F  0.0
N=C(F)C(=O)Cl  3.3 ± 0.4
O=C/N=C(/F)Cl  9.6 ± 0.4
O=C1NC1(F)Cl  33.9 ± 0.4
N=C1OC1(F)Cl  38.2 ± 0.4

CC1(C)CC2=C1C=[NH+]C[BH2-]2  0.0
BC(=C)C(/C=N\C)=C(C)C  3.4 ± 0.7
B/C(=C\C=N/C)CC(=C)C  5.7 ± 0.7
BC1=C(/C=N\C)C(C)(C)C1  8.7 ± 0.7
BC(=C=CN=C)CC(C)C  15.1 ± 0.7